Easiest reactions found, calculated (gas phase, no zero-point energy; relative to separate molecules; products apart, ions in contact; closed-shell steps only)

{"reactant": "CCOCC(Br)PO", "reactions_kj_mol": [{"product": "CCOCC=[PH](O)Br", "barrier": 214, "reaction_energy": 21, "error": 9, "type": "[1,2] shift of a group"}, {"product": "CCOC(CBr)PO", "barrier": 215, "reaction_energy": 1, "error": 2}, {"product": "Br.CCO/C=C/PO", "barrier": 216, "reaction_energy": 56, "error": 2, "type": "loss of hydrogen bromide"}, {"product": "Br.CCOC/C=P/O", "barrier": 219, "reaction_energy": 67, "error": 9, "type": "loss of hydrogen bromide"}, {"product": "C=C.OCC(Br)PO", "barrier": 300, "reaction_energy": 75, "error": 2, "type": "loss of ethylene"}]}

---

{"reactant": "C=NCC(=C)O.O=C(F)C1=CON1", "reactions_kj_mol": [{"product": "C=NCC(=O)CC(O)(F)C1=CON1", "barrier": 115, "reaction_energy": -60, "error": 4, "type": "addition"}, {"product": "C=N/C=C(\\O)CC(O)(F)C1=CON1", "barrier": 140, "reaction_energy": -60, "error": 4, "type": "addition"}]}

---

{"reactant": "NC1N=C(F)C=C1[SiH3]", "reactions_kj_mol": [{"product": "NC1=NC(F)=CC1[SiH3]", "barrier": 118, "reaction_energy": -27, "error": 2, "type": "[1,5] hydrogen shift"}, {"product": "Nc1[nH]c(F)cc1[SiH3]", "barrier": 173, "reaction_energy": -26, "error": 2, "type": "[1,5] hydrogen shift"}, {"product": "NC1([SiH3])C=NC(F)=C1", "barrier": 195, "reaction_energy": 50, "error": 2, "type": "[1,5] shift of a group"}, {"product": "Nn1cc([SiH3])cc1F", "barrier": 305, "reaction_energy": 76, "error": 2, "type": "[1,5] shift of a group"}, {"product": "FC1=N[C@@H]2N[C@]2([SiH3])C1", "barrier": 312, "reaction_energy": 73, "error": 2}]}

---

{"reactant": "C=C[SiH2]CO[C@@H]1CCC[C@@H]1C", "reactions_kj_mol": [{"product": "C=C[Si@H](C)O[C@@H]1CCC[C@@H]1C", "barrier": 343, "reaction_energy": -203, "error": 4}, {"product": "C[C@H]1CCC[C@]12CC[SiH2]CO2", "barrier": 398, "reaction_energy": -89, "error": 3}]}

---

{"reactant": "C=C(C)C(O)SSN", "reactions_kj_mol": [{"product": "C=C(C)C=O.NSS", "barrier": 171, "reaction_energy": 52, "error": 9}, {"product": "C/C(=C\\O)C[NH2+]S[S-]", "barrier": 203, "reaction_energy": 97, "error": 2, "type": "[3,3] sigmatropic shift"}, {"product": "CC1(C)NSSC1O", "barrier": 290, "reaction_energy": -45, "error": 2}, {"product": "CC1(C)OC1SSN", "barrier": 294, "reaction_energy": 32, "error": 2}, {"product": "C[C@@H]1CNSS[C@@H]1O", "barrier": 301, "reaction_energy": -26, "error": 2}, {"product": "C[C@@H]1CNSS[C@H]1O", "barrier": 338, "reaction_energy": -47, "error": 2}]}

---

{"reactant": "C=C(C#N)CC.N/C(F)=C\\C=S", "reactions_kj_mol": [{"product": "CCC(=C=N)CS/C=C\\C(=N)F", "barrier": 127, "reaction_energy": 39, "error": 4, "type": "addition"}]}

---

{"reactant": "C=C(O[C@@H](C)C#CC)[C@@H](C)O", "reactions_kj_mol": [{"product": "CC=C=C(C)CC(=O)C(C)O", "barrier": 136, "reaction_energy": -87, "error": 2, "type": "[3,3] sigmatropic shift"}, {"product": "C=C1O[C@@H](C)C=C(C)O[C@@H]1C", "barrier": 340, "reaction_energy": -87, "error": 2}, {"product": "C#CC(C)O.CC#CC(C)O", "barrier": 341, "reaction_energy": 149, "error": 2}, {"product": "C.C=C(C=O)OC(C)C#CC", "barrier": 375, "reaction_energy": 50, "error": 2, "type": "loss of methane"}]}

---

{"reactant": "NCSC#CCl.OCC1CON1", "reactions_kj_mol": [{"product": "NCS/C=C(\\Cl)OCC1CON1", "barrier": 165, "reaction_energy": -152, "error": 4, "type": "addition"}, {"product": "NC[S+]=C=CCl.OCC1CO[N-]1", "barrier": 172, "reaction_energy": 136, "error": 9, "type": "hydrogen transfer between molecules"}, {"product": "NCS[C][C@@H](Cl)OC[C@@H]1CON1", "barrier": 259, "reaction_energy": 35, "error": 9, "type": "addition"}]}

---

{"reactant": "C[C@H](F)OC(=N)[C@@H](C)OCO", "reactions_kj_mol": [{"product": "C=O.C[C@H](F)OC(=N)[C@@H](C)O", "barrier": 211, "reaction_energy": 71, "error": 3, "type": "loss of formaldehyde"}]}

---

{"reactant": "C#CCCNP.OC1(S)CC=N1", "reactions_kj_mol": [{"product": "C#CCCN(P)[C@@H]1C[C@@](O)(S)N1", "barrier": 181, "reaction_energy": -76, "error": 4, "type": "addition"}, {"product": "C=C(CCNP)N1C=CC1(O)S", "barrier": 184, "reaction_energy": -117, "error": 4, "type": "addition"}, {"product": "C=C(CCNP)SC1(O)CC=N1", "barrier": 198, "reaction_energy": -159, "error": 4, "type": "addition"}, {"product": "C=C(CCNP)OC1(S)CC=N1", "barrier": 223, "reaction_energy": -118, "error": 4, "type": "addition"}]}

---

{"reactant": "CC1=N[SiH2]CN1C(C)(N)O", "reactions_kj_mol": [{"product": "CC(=O)N1C[SiH2]N=C1C.N", "barrier": 161, "reaction_energy": -22, "error": 3, "type": "loss of ammonia"}, {"product": "CC(=N)O.CC1=NC[SiH2]N1", "barrier": 172, "reaction_energy": 2, "error": 3}, {"product": "CC(=N)N1C[SiH2]N=C1C.O", "barrier": 175, "reaction_energy": 28, "error": 3, "type": "loss of water"}, {"product": "CC1=[N+](C(C)(N)O)C[SiH-]N1", "barrier": 297, "reaction_energy": 89, "error": 3, "type": "[1,2] hydrogen shift"}]}

---

{"reactant": "CC(C)(S)CCC(N)C#N", "reactions_kj_mol": [{"product": "CC(C)=CCC(N)C#N.S", "barrier": 271, "reaction_energy": 84, "error": 3, "type": "loss of hydrogen sulfide"}, {"product": "CC1(C)CCC(N)[C]NS1", "barrier": 282, "reaction_energy": 191, "error": 3}, {"product": "C.CC(=S)CCC(N)C#N", "barrier": 373, "reaction_energy": 73, "error": 9, "type": "loss of methane"}, {"product": "CC(C)=S.CCC(N)C#N", "barrier": 378, "reaction_energy": 79, "error": 9}, {"product": "CCC(C)(C)S.N#CC=N", "barrier": 466, "reaction_energy": 102, "error": 3}]}